Lowest calculated barriers found (gas phase, no zero-point energy; products apart; closed-shell steps only)

**C=C(C(C)C)C(C)Br**
* Br.C=CC(=C)C(C)C, ΔE 19.7 ± 0.6 kcal/mol, barrier 47.2 ± 0.6 kcal/mol  (loss of hydrogen bromide)
* CC(C)[C@H]1C[C@@]1(C)Br, ΔE 6.3 ± 0.6 kcal/mol, barrier 77.6 ± 0.6 kcal/mol
* C[C@H](Br)[C@@H]1CC1(C)C, ΔE 3.5 ± 0.6 kcal/mol, barrier 77.9 ± 2.1 kcal/mol
* C#CC(C)C.CCBr, ΔE 36.6 ± 0.6 kcal/mol, barrier 116.0 ± 2.1 kcal/mol


**C#CCCCC(Br)S(C)(=O)=O**
* C#CCCCC(Br)=S(C)(=O)O, ΔE 48.8 ± 0.8 kcal/mol, barrier 64.7 ± 0.8 kcal/mol  ([1,3] hydrogen shift)
* C#CCCCC(Br)S(=C)(=O)O, ΔE 45.9 ± 0.8 kcal/mol, barrier 66.3 ± 0.8 kcal/mol  ([1,3] hydrogen shift)
* CS1(=O)(O)C=C=CCCC1Br, ΔE 65.6 ± 0.8 kcal/mol, barrier 84.8 ± 0.8 kcal/mol
* C#CCC=C.CS(=O)(O)=CBr, ΔE 73.3 ± 0.8 kcal/mol, barrier 88.3 ± 0.8 kcal/mol


**NC(=O)C(Br)CCC1CCC1**
* N=C(O)C(Br)CCC1CCC1, ΔE 13.5 ± 0.8 kcal/mol, barrier 48.9 ± 0.8 kcal/mol  ([1,3] hydrogen shift)
* Br.NC(=O)/C=C/CC1CCC1, ΔE 18.6 ± 0.8 kcal/mol, barrier 53.8 ± 0.8 kcal/mol  (loss of hydrogen bromide)
* C=C[C@H](C)CC[C@@H](Br)C(N)=O, ΔE -4.3 ± 0.8 kcal/mol, barrier 78.2 ± 2.1 kcal/mol
* N.O=C=C(Br)CCC1CCC1, ΔE 44.0 ± 0.8 kcal/mol, barrier 79.3 ± 0.8 kcal/mol  (loss of ammonia)
* BrCCCC1CCC1.N=C=O, ΔE 16.2 ± 0.8 kcal/mol, barrier 86.6 ± 0.8 kcal/mol  (loss of isocyanic acid)


**COC(=O)[C@H]1CO[C@@H](C(=O)OO)C1**
* C=C(CC(O)C(=O)OO)C(=O)OC, ΔE 5.0 ± 0.5 kcal/mol, barrier 77.4 ± 0.6 kcal/mol
* CO/C(O)=C1/COC(C(=O)OO)C1, ΔE 27.8 ± 0.5 kcal/mol, barrier 77.5 ± 0.6 kcal/mol  ([1,3] hydrogen shift)


**C/C(CC=O)=C(\CBr)NCO**
* C[C@]1(/C(CBr)=N/CO)C[C@H]1O, ΔE 16.1 ± 0.8 kcal/mol, barrier 25.8 ± 0.8 kcal/mol
* C=O.CC(CC=O)C(=N)CBr, ΔE 18.3 ± 0.8 kcal/mol, barrier 39.7 ± 0.8 kcal/mol  (loss of formaldehyde)
* Br.C=C(CC=O)C(=C)NCO, ΔE 20.1 ± 0.8 kcal/mol, barrier 40.9 ± 0.8 kcal/mol  (loss of hydrogen bromide)
* C/C(CC=O)=C(/N)CBr.C=O, ΔE 16.3 ± 0.8 kcal/mol, barrier 49.3 ± 0.8 kcal/mol  (loss of formaldehyde)
* C=N/C(CBr)=C(/C)CC=O.O, ΔE 14.7 ± 0.8 kcal/mol, barrier 60.9 ± 0.8 kcal/mol  (loss of water)
* C=C(C)/C(CBr)=N/CO.C=O, ΔE 29.5 ± 0.8 kcal/mol, barrier 61.8 ± 0.8 kcal/mol  (loss of formaldehyde)
* CC(/C=C/O)=C(\CBr)NCO, ΔE 7.1 ± 0.8 kcal/mol, barrier 69.5 ± 0.8 kcal/mol  ([1,3] hydrogen shift)


**C[S+]1[BH-]2CCC21P**
* CSBC1(P)CC1, ΔE -17.9 ± 0.5 kcal/mol, barrier 28.1 ± 0.5 kcal/mol
* C[SH+][BH-]1CCC1=P, ΔE 12.5 ± 0.5 kcal/mol, barrier 41.7 ± 0.5 kcal/mol
* C[S+]1[BH2-]CCC1=P, ΔE -4.2 ± 0.5 kcal/mol, barrier 44.8 ± 0.5 kcal/mol
* CCC1(P)[BH-]2C[S+]21, ΔE -13.6 ± 0.5 kcal/mol, barrier 49.2 ± 0.5 kcal/mol
* C=[BH-][S+](C)C(=C)P, ΔE 24.1 ± 0.5 kcal/mol, barrier 63.4 ± 0.5 kcal/mol